Isomers, calculated energies in kcal/mol (gas phase, electronic energies; best shapes found)

isomer,energy
O=CCC1(O)C=CCC1,0.0
C=COC1CCC(=O)C1,2.7 ± 0.4
C=COC1C=C(O)CC1,12.0 ± 0.4
C=COC(C=C=O)CC,24.5 ± 0.4

isomer,energy
C=C1C(C)=C[SiH2]CC1C,0.0
CC1=C(C)C(C)C[SiH]=C1,22.7 ± 0.6
CC1=C2C[C@H]1[SiH2]C[C@H]2C,40.5 ± 0.7

isomer,energy
CNC/C=C(\C)C1N=N1,0.0
CNC/C=C(\C)[C]N=N,13.6 ± 0.7
CN/C=C/[C@]1(C)[C@H]2NN21,22.6 ± 0.6

isomer,energy
CS(=O)/C=C/O[Si](C)(C)C,0.0
CSO/C=C/O[Si](C)(C)C,6.8 ± 0.7
C[S+](/C=C/[O-])O[Si](C)(C)C,6.9 ± 0.7
[CH2-][S+](O)/C=C/O[Si](C)(C)C,29.7 ± 0.7

isomer,energy
C/N=N/[C@@]1(C)C[Si@@H](C)S1,0.0
C/N=N/C(C)=C/S[SiH2]C,11.4 ± 0.6
C/N=N/[C@]1(C)S[C@H]1[SiH2]C,26.4 ± 0.6
C=C(/N=N/C)C(S)[SiH2]C,30.0 ± 0.6

isomer,energy
C/[S+]=C(/CC=O)O[B-](F)(F)F,0.0
C/[S+]=C(/C=C/O)O[B-](F)(F)F,0.9 ± 0.8
C/[S+]=C1/CC(F)O[B-](F)(F)O1,3.2 ± 0.8
CSC(F)(CC=O)OB(F)F,20.5 ± 0.8
CS[C@]1(OB(F)F)C[C@@H](F)O1,27.9 ± 0.8

isomer,energy
C[Si](C)(C)O/C=C/c1cccs1,0.0
C[Si](C)(C)OC=C=C1C=CCS1,33.6 ± 0.8
C[Si](C)(C)O/C=C/C=C=CC=S,47.8 ± 0.9

isomer,energy
CC(=O)/C=N/CCO,0.0
C=C(O)/C=N/CCO,4.5 ± 0.6
C=C(O)C1NCCO1,4.6 ± 0.6

isomer,energy
C[C@H]1[C@@](C)(S)CS[C@]1(C)N,0.0
C[C@H](N)[C@@]1(C)SC[C@@]1(C)S,12.7 ± 0.7
C=C(N)[C@H](C)[C@@](C)(S)CS,15.7 ± 0.7
C/C(N)=C(/C)C(C)(S)CS,20.0 ± 0.7
C[C@H]1N[C@]1(C)[C@](C)(S)CS,29.4 ± 0.7

isomer,energy
C[C@]12SC(=O)CC(=O)[C@@]1(O)S2,0.0
C[C@]12SC(=O)C[C@](O)(S1)C2=O,0.5 ± 0.8
CC1(S)SC(=O)CC(=O)C1=O,3.7 ± 0.8
CC(=S)C(=O)C(=O)CC(=O)S,17.8 ± 0.8
CC(=S)C(=O)C(=O)CC(O)=S,18.9 ± 0.8
CC(=S)SC(=O)CC(O)=C=O,35.5 ± 0.8